Calculated reactions (electronic energies, gas phase)

From C=CNC(C)C#CBr
→ CC=C=C(Br)CC=N: Ea = 1.33 ± 0.02 eV
→ C=C=N.CC=C=CBr: Ea = 2.58 ± 0.02 eV
→ C/C=N/C(C)C#CBr: Ea = 2.80 ± 0.02 eV
→ C=CN1/C(=C/Br)C1C: Ea = 3.56 ± 0.09 eV